Reactions found by calculation (electronic energies, gas phase; products apart)

reactant: C[CH:4]=C=[N:3][C:2](=C=O)C#[CH:1]
product: C[CH:4](C#[N:3])[CH:1]=C=[C:2]=C=O
bonds: broken C2–N3; formed C1–C4
barrier: 22.6 ± 0.6 kcal/mol
reaction energy: -29.0 ± 0.6 kcal/mol

reactant: C#C[C:1](N=[C:3]=C[CH3:4])=[C:2]=O
product: C#C[C:1]1([CH:2]=O)N=[C:3]1C=[CH2:4]
bonds: broken C4–H5; formed C1–C3, C2–H5
barrier: 66.2 ± 0.6 kcal/mol
reaction energy: 1.9 ± 0.6 kcal/mol

reactant: C#CC(N=C=[CH:2]C)=[C:1]=O
product: C#C/C(=N\C#[C:2]C)[CH:1]=O
bonds: broken C2–H3; formed C1–H3
barrier: 87.0 ± 0.6 kcal/mol
reaction energy: 2.2 ± 0.6 kcal/mol


reactant: C[SiH:1]1[C:2](=O)CCN=[C:3]1[F:4]
product: C[SiH:1]([C:3]1=NCC[C:2]1=O)[F:4]
bonds: broken Si1–C2, C3–F4; formed Si1–F4, C2–C3
barrier: 38.1 ± 0.6 kcal/mol
reaction energy: -50.7 ± 0.6 kcal/mol

reactant: C[SiH:1]1C(F)=NC[CH2:3][C:2]1=O
product: C[SiH:1]1C(F)=NC[CH2:3]1.[O+]#[C-:2]
bonds: broken Si1–C2, C2–C3; formed Si1–C3
barrier: 48.2 ± 0.6 kcal/mol
reaction energy: -1.6 ± 0.6 kcal/mol

reactant: C[SiH]1C(F)=N[CH2:3][CH2:2][C:1]1=O
product: C[SiH](/C(F)=N\[CH:3]=[CH2:2])[CH:1]=O
bonds: broken C1–C2, C3–H4; formed C1–H4
barrier: 63.7 ± 0.7 kcal/mol
reaction energy: 24.3 ± 0.6 kcal/mol

reactant: C[SiH]1C(F)=NC[CH2:2]C1=[O:1]
product: C[SiH]1C(F)=NC[CH:2]=C1[OH:1]
bonds: broken C2–H3; formed O1–H3
barrier: 66.1 ± 0.6 kcal/mol
reaction energy: 1.8 ± 0.6 kcal/mol

reactant: C[SiH:1]1C(F)=NCC[C:2]1=[O:3]
product: C[Si@@:1]12C(F)=NCC[C@@H:2]1[O:3]2
bonds: broken Si1–H4; formed Si1–O3, C2–H4
barrier: 68.5 ± 2.2 kcal/mol
reaction energy: -1.1 ± 0.6 kcal/mol